Isomers by computed energy, kJ/mol (gas phase, electronic energies; best shapes found; machine-learned potential, ±3 kJ/mol)

| isomer | energy |
|---|---|
| C=NC12SCSN1S2 | 0 |
| C=[N+]([S-])SCSC#N | 20 |
| C1SC2=NCN(S1)S2 | 53 |
| C1N=C2SCS(=N1)S2 | 75 |

---

| isomer | energy |
|---|---|
| CC[C@H]1[SiH2]O[C@H]2CC=C12 | 0 |
| CCC#C/C(C)=C\O[SiH3] | 57 |
| CCC=C=C/C=C/O[SiH3] | 75 |
| CCC#CC/C=C/O[SiH3] | 86 |
| CC=C=C=CC(C)O[SiH3] | 110 |
| CCC#C[C@H]1C[C@@H]1O[SiH3] | 116 |

---

| isomer | energy |
|---|---|
| CCC1OCNC1=O | 0 |
| NCOC1CCC1=O | 126 |
| NCOC1CC=C1O | 186 |

---

| isomer | energy |
|---|---|
| FCCC1(F)CCCS1 | 0 |
| FC[C@H]1SCCC[C@@H]1F | 15 |
| FCCCC(=S)CCF | 79 |
| FC/C=C(/F)CCCS | 88 |
| FCC/C(F)=C/CCS | 89 |
| C=CCC(F)(S)CCF | 91 |
| FC/C=C(\F)CCCS | 92 |

---

| isomer | energy |
|---|---|
| C=C1C=NC[C@@H](O)[C@H]1CS | 0 |
| C=C1[C@H](CS)C=CN[C@@H]1O | 2 |
| C=C1[C@H](CS)[C@H]2CN[C@@H]1O2 | 19 |
| C[C@]12[C@H]3O[C@H](CN31)[C@H]2CS | 33 |

---

| isomer | energy |
|---|---|
| CO[C@H](C)[C@@H]1P[C@H]1C | 0 |
| CO/C(C)=C/C(C)P | 0 |
| CO[C@H](C)[C@@H]1P[C@@H]1C | 8 |
| C/C=C\C(C)(P)OC | 41 |

---

| isomer | energy |
|---|---|
| CCC1NC(C)=NS1 | 0 |
| CC1=NSC(N)CC1 | 15 |
| CCC1N=C(C)NS1 | 19 |
| C[C@]12CC[C@H](N1)SN2 | 20 |
| CC1=NC(SN)CC1 | 21 |
| CCC1(C)N=CSN1 | 28 |
| CC1(NS)CCC=N1 | 44 |
| CC1=CCC(SN)N1 | 47 |
| CC1(NS)CC=CN1 | 74 |

---

| isomer | energy |
|---|---|
| C=CC1N=CC=C1C | 0 |
| CC1=C2CN2C=CC1 | 139 |
| C=C/C=N/CC#CC | 144 |
| C=C=CNCC#CC | 224 |
| C=C=CN1C/C1=C\C | 262 |

---

| isomer | energy |
|---|---|
| C=CN([SiH2]N)C(O)CO | 0 |
| C=CN(N[SiH2]O)C(C)O | 26 |
| C[C@H]1OC[C@@H](O)N1N[SiH3] | 180 |
| C=CN(N[SiH3])C(O)CO | 221 |

---

| isomer | energy |
|---|---|
| C=C(O)C#CC/N=C/F | 0 |
| CC(O)=C=C=C/N=C/F | 6 |
| C=C1O/C1=C/C/N=C/F | 70 |
| OC1=C=C2CN2C(F)C1 | 139 |